Computed reactions and their energies (electronic energies, gas phase; closed-shell steps only; ±0.03 eV)

Reactant: CC[C@]12CO[C@](C)(C1)ON2
Product: C=C1CC(CC)(CO)NO1
Reaction energy: +0.42 eV

Reactant: CC[C@]12CO[C@](C)(C1)ON2
Product: CCC1(CO)C=C(C)ON1
Reaction energy: +0.38 eV

Reactant: CC[C@]12CO[C@](C)(C1)ON2
Product: CCC1(NO)C=C(C)OC1
Reaction energy: +0.36 eV

Reactant: CC[C@]12CO[C@](C)(C1)ON2
Product: CCC1=CC(C)(OC)ON1
Reaction energy: +0.52 eV

Reactant: CC[C@]12CO[C@](C)(C1)ON2
Product: CCC1=NOC(C)(OC)C1
Reaction energy: -0.11 eV